Easiest reactions found, calculated (gas phase, electronic energies; reactants and products apart)

Reactant: C#CC(O)(Cl)Cl.CC(=O)SC=N
Product: C=C(OC(=C)C(O)(Cl)Cl)SC=N
Barrier: 154 ± 4 kJ/mol
Reaction energy: -66 ± 4 kJ/mol

Reactant: C#CC(O)(Cl)Cl.CC(=O)SC=N
Product: CC(=O)/C(=C\SC=N)C(O)(Cl)Cl
Barrier: 175 ± 4 kJ/mol
Reaction energy: -161 ± 4 kJ/mol

---

Reactant: C=C(C)CN(C)F
Product: C=C(C)/C=N/C.F
Barrier: 186 ± 2 kJ/mol
Reaction energy: -157 ± 2 kJ/mol

Reactant: C=C(C)CN(C)F
Product: C=NCC(=C)C.F
Barrier: 199 ± 2 kJ/mol
Reaction energy: -124 ± 2 kJ/mol

Reactant: C=C(C)CN(C)F
Product: C=C(C)C.C=NF
Barrier: 214 ± 2 kJ/mol
Reaction energy: +48 ± 2 kJ/mol

---

Reactant: C=C1OCC/C1=C(\C)O
Product: CC(=O)C1=C(C)OCC1
Barrier: 74 ± 2 kJ/mol
Reaction energy: -56 ± 2 kJ/mol

Reactant: C=C1OCC/C1=C(\C)O
Product: C=C=C(CCO)C(C)=O
Barrier: 271 ± 2 kJ/mol
Reaction energy: +62 ± 2 kJ/mol

Reactant: C=C1OCC/C1=C(\C)O
Product: C=C(O)C1=C(C)OCC1
Barrier: 273 ± 2 kJ/mol
Reaction energy: -4 ± 2 kJ/mol

Reactant: C=C1OCC/C1=C(\C)O
Product: C=C=C(CC=O)C(C)O
Barrier: 367 ± 2 kJ/mol
Reaction energy: +93 ± 2 kJ/mol

---

Reactant: CC(=O)C1COC1=O
Product: C=CC(C)=O.O=C=O
Barrier: 161 ± 1 kJ/mol
Reaction energy: -60 ± 1 kJ/mol

Reactant: CC(=O)C1COC1=O
Product: C=O.CC(=O)C=C=O
Barrier: 234 ± 1 kJ/mol
Reaction energy: +125 ± 1 kJ/mol

Reactant: CC(=O)C1COC1=O
Product: C/C(O)=C1\COC1=O
Barrier: 268 ± 1 kJ/mol
Reaction energy: +26 ± 1 kJ/mol

Reactant: CC(=O)C1COC1=O
Product: C/C(O)=C1/COC1=O
Barrier: 280 ± 1 kJ/mol
Reaction energy: +35 ± 1 kJ/mol

Reactant: CC(=O)C1COC1=O
Product: C=C=O.OC1=CCO1
Barrier: 282 ± 1 kJ/mol
Reaction energy: +256 ± 1 kJ/mol

Reactant: CC(=O)C1COC1=O
Product: C=C(O)C1COC1=O
Barrier: 298 ± 1 kJ/mol
Reaction energy: +49 ± 1 kJ/mol

Reactant: CC(=O)C1COC1=O
Product: CC(=O)C(=C=O)CO
Barrier: 333 ± 1 kJ/mol
Reaction energy: +45 ± 1 kJ/mol

Reactant: CC(=O)C1COC1=O
Product: CC(=O)CC=O.[C-]#[O+]
Barrier: 346 ± 9 kJ/mol
Reaction energy: +31 ± 1 kJ/mol

Reactant: CC(=O)C1COC1=O
Product: CC(=O)C1=C(O)OC1
Barrier: 358 ± 1 kJ/mol
Reaction energy: +103 ± 1 kJ/mol

---

Reactant: C=N/C(C)=C/O.CN(C=O)C=O
Product: CC1=NC[C@H](N(C)C=O)O[C@@H]1O
Barrier: 111 ± 4 kJ/mol
Reaction energy: -85 ± 4 kJ/mol

Reactant: C=N/C(C)=C/O.CN(C=O)C=O
Product: C/C(=N\CN(C)C=O)C(O)C=O
Barrier: 265 ± 4 kJ/mol
Reaction energy: -62 ± 4 kJ/mol

---

Reactant: BrC1C=CP1.C=C(N)O
Product: NC(=O)C[C@H]1CP[C@H]1Br
Barrier: 79 ± 3 kJ/mol
Reaction energy: -215 ± 3 kJ/mol

Reactant: BrC1C=CP1.C=C(N)O
Product: NC(=O)C[C@H]1C[C@@H](Br)P1
Barrier: 80 ± 3 kJ/mol
Reaction energy: -208 ± 3 kJ/mol

Reactant: BrC1C=CP1.C=C(N)O
Product: NC(=O)C[C@H]1C[C@H](Br)P1
Barrier: 86 ± 3 kJ/mol
Reaction energy: -206 ± 3 kJ/mol

Reactant: BrC1C=CP1.C=C(N)O
Product: N=C(O)C[C@H]1C[C@@H](Br)P1
Barrier: 115 ± 3 kJ/mol
Reaction energy: -158 ± 3 kJ/mol

Reactant: BrC1C=CP1.C=C(N)O
Product: C[C@](N)(O)[C@@H]1C=C(Br)P1
Barrier: 173 ± 3 kJ/mol
Reaction energy: -103 ± 3 kJ/mol

---

Reactant: C=C(C)C(O)C(=O)N[SiH3]
Product: C=C(C)[C@H]1O[C@@]1(O)N[SiH3]
Barrier: 198 ± 3 kJ/mol
Reaction energy: +133 ± 3 kJ/mol

Reactant: C=C(C)C(O)C(=O)N[SiH3]
Product: C=C(C)C(O)/C(O)=N\[SiH3]
Barrier: 205 ± 3 kJ/mol
Reaction energy: +69 ± 3 kJ/mol

Reactant: C=C(C)C(O)C(=O)N[SiH3]
Product: C=C1C[C@](O)(N[SiH3])[C@@H]1O
Barrier: 285 ± 3 kJ/mol
Reaction energy: +135 ± 3 kJ/mol

---

Reactant: NC(=O)C(=O)C1CCCCO1
Product: N=C(O)C(=O)C1CCCCO1
Barrier: 210 ± 3 kJ/mol
Reaction energy: +58 ± 3 kJ/mol

Reactant: NC(=O)C(=O)C1CCCCO1
Product: N=C1O[C@]1(O)[C@@H]1CCCCO1
Barrier: 224 ± 3 kJ/mol
Reaction energy: +165 ± 3 kJ/mol

Reactant: NC(=O)C(=O)C1CCCCO1
Product: NC(=O)C1CCCCO1.[C-]#[O+]
Barrier: 281 ± 3 kJ/mol
Reaction energy: -2 ± 3 kJ/mol

Reactant: NC(=O)C(=O)C1CCCCO1
Product: C=CCCC(O)C(=O)C(N)=O
Barrier: 341 ± 3 kJ/mol
Reaction energy: +45 ± 3 kJ/mol